Isomers by computed energy, kcal/mol (gas phase, electronic energies; best shapes found; from a machine-learned potential)

CC/C(Cl)=C\C(C)=O  0
C=C(Cl)C(C)C(C)=O  2 ± 1
C=C(/C=C(\C)Cl)OC  21 ± 1
C=C(Cl)/C=C(/C)OC  26 ± 1

C/C(=C\F)C(=O)Br  0
COC(Br)=C=CF  50 ± 1
COC(F)C#CBr  51 ± 1
COC#CC(F)Br  57 ± 1
C=[O+][C-](Br)/C=C/F  74 ± 2

CC1=NC(Cl)=C(C)C(C)O1  0
CC1=COC(C)(C)N=C1Cl  3 ± 1
CC(C)=N/C(Cl)=C(/C)C=O  12 ± 1

OC[N+]#CCCl  0
ClCC1=NC[OH+]1  31 ± 1
[OH2+]CN=C=CCl  37 ± 1
[CH2+]/C(Cl)=N/CO  51 ± 1

C[C@@H]1C[C@@H](C)[C@](C)(O)C=N1  0
CCCC(C)/N=C\C(C)=O  12 ± 1
C=N[C@H](C)C[C@@H](C)C(=C)O  21 ± 1

Cc1c[nH]nc1Cl  0
Cc1cn[nH]c1Cl  2 ± 1
CC1=C(Cl)N=NC1  25 ± 1
C=C=CN/N=C/Cl  65 ± 1
CC1=[C-][NH2+]N=C1Cl  68 ± 1